Calculated reactions and barriers (electronic energies, gas phase; reactants and products apart; machine-learned potential)

O=C(F)C1=C[O:1][CH2:2]C=N1>>O=C(F)/C(C=[O:1])=N/C=[CH2:2]
broken O1–C2
ΔE +12.3 ± 0.6 kcal/mol, barrier 29.9 ± 0.7 kcal/mol

O=[C:1](C1=[CH:3]OCC=N1)[F:2]>>O=[C:1]=C1N=CCO[CH:3]1[F:2]
broken C1–F2; formed F2–C3
ΔE +18.7 ± 0.6 kcal/mol, barrier 49.3 ± 0.6 kcal/mol

O=C(F)C1=[CH:1]O[CH2:2]C=N1>>O=C(F)C1=NC=[CH:2]O[CH2:1]1
broken C2–H3; formed C1–H3
ΔE +1.8 ± 0.6 kcal/mol, barrier 52.1 ± 0.6 kcal/mol

O=C(F)C1=[CH:1]O[CH2:2][CH:3]=N1>>O=C(F)C1=N[CH2:3][C@@H:2]2O[C@H:1]12
broken C2–H4; formed C1–C2, C3–H4
ΔE +12.6 ± 0.6 kcal/mol, barrier 72.3 ± 0.6 kcal/mol

---

CCC(NO)[OH:3].NC1CC[C:2]1=[NH:1]>>CC[C@@H](NO)[O:3][C@@:2]1([NH2:1])CC[C@H]1N
broken O3–H4; formed N1–H4, C2–O3
ΔE -13.0 ± 0.8 kcal/mol, barrier 35.6 ± 0.8 kcal/mol

CCC(O)[NH:3]O.N=[C:1]1CC[CH:2]1N>>CC[C@H](O)[N:3](O)[C@@H:2](N)CC[CH:1]=N
broken C1–C2, N3–H4; formed C1–H4, C2–N3
ΔE -24.9 ± 0.8 kcal/mol, barrier 64.8 ± 0.8 kcal/mol

---

C1SC([NH2:3])=[N:4]1.NC/[C:1](O)=[CH:2]\Cl>>NC[C:1](O)([CH2:2]Cl)[N:4]1CSC1=[NH:3]
broken N3–H5; formed C1–N4, C2–H5
ΔE -28.4 ± 0.8 kcal/mol, barrier 24.9 ± 0.8 kcal/mol

N[C:2]1=[N:3]CS1.O/C(=C/Cl)C[NH2:1]>>N[C:2]1([NH:1]C/C(O)=C\Cl)SC[NH:3]1
broken N1–H4; formed N1–C2, H4–N3
ΔE -8.4 ± 0.8 kcal/mol, barrier 52.7 ± 0.8 kcal/mol

NC/C([OH:1])=[CH:2]\Cl.N[C:3]1=[N:4]CS1>>NCC(=[O:1])[C@H:2](Cl)[N:4]1CS[C@@H:3]1N
broken O1–H5; formed C2–N4, H5–C3
ΔE -9.9 ± 0.8 kcal/mol, barrier 55.2 ± 0.8 kcal/mol

---

C=[C:1]=C/C=C(\N=[CH2:2])OC>>C=[C:1]1C=CC(OC)=N[CH2:2]1
formed C1–C2
ΔE -43.1 ± 0.7 kcal/mol, barrier 14.6 ± 0.7 kcal/mol

C=C=C/C=[C:1](\N=[CH2:2])[O:3][CH3:4]>>C=C=CC=[C:1]=N[CH3:2].[O:3]=[CH2:4]
broken C1–O3, C4–H5; formed C2–H5
ΔE +24.4 ± 0.6 kcal/mol, barrier 57.9 ± 0.6 kcal/mol

C=C=C/[CH:1]=C(\N=[CH2:2])O[CH3:3]>>C=C=C[CH:1]1/C(=N/[CH3:2])O[CH2:3]1
broken C3–H4; formed C1–C3, C2–H4
ΔE -4.5 ± 0.6 kcal/mol, barrier 58.2 ± 2.1 kcal/mol

C=N/[C:2](=C\C=[C:1]=C)O[CH3:3]>>C=N[C:2]1(/C=C\[CH:1]=C)O[CH2:3]1
broken C3–H4; formed C1–H4, C2–C3
ΔE -3.9 ± 0.6 kcal/mol, barrier 76.5 ± 0.7 kcal/mol

C=N/[C:2](=C\C=C=[CH2:1])OC>>C=N[CH:2](/C=C/C#[CH:1])OC
broken C1–H3; formed C2–H3
ΔE +10.8 ± 0.6 kcal/mol, barrier 88.9 ± 0.6 kcal/mol